Substituent effects on [R]CC(=O)OC(=O)CO, computed (electronic energies, gas phase; products apart; lowest routes found; ±0.03 eV)

R = methylsulfinyl: CS(=O)CC(=O)OC(=O)CO → CS(=O)C=C=O.O=C(O)CO

R,barrier relative to R = H / eV,reaction energy / eV
cyano,-0.13,+0.94
methylsulfinyl,-0.07,+1.02
H,0.00,+1.09
4-cyanophenyl,+0.01,+0.90
ethyl,+0.03,+1.15
difluoromethyl,+0.19,+1.09
(R = H: 1.67 eV)